Calculated relative energies of isomers, kcal/mol (gas phase, electronic energies; best shapes found; machine-learned potential, ±0.5 kcal/mol)

isomer,energy
CN1CCC(S)O1,0.0
CN1CCCSO1,6.2
CN(O)CCC=S,8.9
CN(O)C/C=C/S,11.3
C[NH+](O)C/C=C/[S-],39.3

---

isomer,energy
B/C=C(\O)CF,0.0
BCC(=O)CF,0.1
[O+]#CC[BH2-]CF,13.4
BC/C(O)=C\F,14.3
OC1(CF)BC1,27.0

---

isomer,energy
CC1N=C(N[SiH2]NS)CCS1,0.0
CC1SCCC(=N)N1N([SiH3])S,53.7
CC1SCCC(N)=[N+]1N([SiH3])[S-],62.0
CC1SCCC(=N)[NH+]1N([SiH3])[S-],91.7
CC1SCCC(=N)[NH+]1N([SiH2-])S,114.1

---

isomer,energy
C=CS/C(C(=S)Cl)=C(/N)Cl,0.0
C=CS/C(C(=N)Cl)=C(/S)Cl,7.6
C/C=[S+]\C(C(=N)Cl)=C(/[S-])Cl,19.9
N[C@@]1(Cl)C2=C(Cl)SC[C@@H]1S2,34.3